[R]c1ccc[nH]1 with methaniminium (addition): computed barriers for 5 substituents R (electronic energies, gas phase; relative to the pair in contact; lowest routes found; ±0.02 eV)

R = mercapto: C=[NH2+].Sc1ccc[nH]1 → NC[NH+]1C=CC=C1S

| R | barrier (eV) | reaction energy (eV) |
|---|---|---|
| cyclopropyl | 0.35 | 0.17 |
| propargyl | 0.27 | 0.07 |
| chloro | 0.22 | 0.14 |
| H | 0.47 | 0.33 |
| mercapto | 0.41 | 0.31 |